[1,2] shift of a group: 12 computed examples (electronic energies, gas phase; closed-shell steps only)

barrier, reaction energy in kJ/mol
CC[Si](C)(CO)SNC | CC[Si](C)(CO)[NH+](C)[S-] | 64 ± 3 | 36 ± 3
O=C(/C=C/CO)[N+](=O)[O-] | O=NOC(=O)/C=C/CO | 118 ± 3 | -49 ± 3
O=C(/C=C/C(O)CCO)[N+](=O)[O-] | O=NOC(=O)/C=C/C(O)CCO | 126 ± 4 | -54 ± 4
O=C(/C=C/C(O)CCl)[N+](=O)[O-] | O=NOC(=O)/C=C/C(O)CCl | 126 ± 3 | -51 ± 3
O=C(/C=C/C(O)B(O)O)[N+](=O)[O-] | O=NOC(=O)/C=C/C(O)B(O)O | 133 ± 4 | -41 ± 4
CC[C@H](C)N1OCC[C@H](C)S1 | CCC(C)/N=S1\OCCC1C | 190 ± 9 | -40 ± 3
O=C([SiH3])/C=C\C(O)[N+](=O)[O-] | O=NOC(O)/C=C\C(=O)[SiH3] | 201 ± 3 | -8 ± 3
C=NC(S)C1=CCO[SiH2]1 | C=[N+](S)[CH-]C1=CCO[SiH2]1 | 235 ± 9 | 160 ± 3
CNSC(C)C | CC(C)[NH+](C)[S-] | 251 ± 9 | 50 ± 2
C=C1CCC1SC | C=C1CC[CH-][S+]1C | 291 ± 9 | 151 ± 2
CC(N)P(C)C=O | CC=P(C)(N)C=O | 293 ± 2 | 69 ± 2
C=NC1CNCCS1 | [CH2-][N+]1=CSCCNC1 | 318 ± 2 | 142 ± 2